Lowest calculated barriers found (electronic energies, gas phase; products apart; machine-learned potential)

CC/C=N\C(=O)C#N
  C/C=C\N=C(/O)C#N   Ea = 137 ± 2 kJ/mol   reaction energy 18 ± 2 kJ/mol  ([1,5] hydrogen shift)
  N#CC1(O)CCC=N1   Ea = 324 ± 2 kJ/mol   reaction energy -35 ± 2 kJ/mol
CC(N)(/C=C/F)CS
  C/C(N)=C/CF.C=S   Ea = 180 ± 2 kJ/mol   reaction energy 93 ± 2 kJ/mol
  C[C@]1(N)CS[C@H](F)C1   Ea = 254 ± 9 kJ/mol   reaction energy -83 ± 2 kJ/mol
  CC([NH3+])(/[C-]=C/F)CS   Ea = 275 ± 2 kJ/mol   reaction energy 257 ± 2 kJ/mol  ([1,3] hydrogen shift)
  CC(/C=C/F)=C\S.N   Ea = 285 ± 2 kJ/mol   reaction energy 49 ± 2 kJ/mol  (loss of ammonia)
  C=S.CC(N)/C=C/F   Ea = 320 ± 3 kJ/mol   reaction energy 125 ± 2 kJ/mol
  C[C@]1(N)[C@H](S)[C@H]1CF   Ea = 320 ± 9 kJ/mol   reaction energy 29 ± 2 kJ/mol
  CCC(N)(S)/C=C/F   Ea = 339 ± 2 kJ/mol   reaction energy 4 ± 2 kJ/mol
  C[C@]1(CS)N[C@@H]1CF   Ea = 347 ± 2 kJ/mol   reaction energy 45 ± 2 kJ/mol
  C=CF.CC(=N)CS   Ea = 366 ± 2 kJ/mol   reaction energy 75 ± 2 kJ/mol
C=C1C(=N)C1N=O
  C=C(C#N)/C=N/O   Ea = 72 ± 2 kJ/mol   reaction energy -269 ± 2 kJ/mol
  C=C=C([NH-])C=[N+]=O   Ea = 130 ± 9 kJ/mol   reaction energy 45 ± 9 kJ/mol  (ring opening)
  C#CC(=N)/C=N/O   Ea = 164 ± 2 kJ/mol   reaction energy -136 ± 2 kJ/mol
  C=C1C(=N)/C1=N\O   Ea = 229 ± 2 kJ/mol   reaction energy -26 ± 2 kJ/mol  ([1,3] hydrogen shift)
O=C(Cl)C(=O)CO
  O=C(Cl)CO.[C-]#[O+]   Ea = 142 ± 2 kJ/mol   reaction energy -11 ± 2 kJ/mol  (loss of carbon monoxide)
  Cl.O=C1COC1=O   Ea = 146 ± 2 kJ/mol   reaction energy 58 ± 2 kJ/mol  (loss of hydrogen chloride)
  O=C1COC1(O)Cl   Ea = 237 ± 2 kJ/mol   reaction energy 73 ± 2 kJ/mol
  O=C/C(O)=C(\O)Cl   Ea = 247 ± 2 kJ/mol   reaction energy 21 ± 2 kJ/mol
  O=C(Cl)C1(O)CO1   Ea = 256 ± 2 kJ/mol   reaction energy 65 ± 2 kJ/mol